Isomers, calculated energies in kJ/mol (electronic energies, gas phase; best shapes found; from a machine-learned potential)

isomer,energy
O=C=NCN1C(=O)CNC1=O,0
O=C1NCN2C(=O)CN=C2O1,57 ± 3
O=C=NCN1C(=O)CN=C1O,64 ± 3
C=NC(=O)N1CC(=O)N=C1O,92 ± 3
O=C1NCn2c(cnc2O)O1,102 ± 3
O=C=NC[n+]1c([O-])c[nH]c1O,175 ± 3
C=NC(=O)OC1=NC(O)=NC1,185 ± 3
O=C=NC/N=C(O)/N=C\C=O,232 ± 3

isomer,energy
C/C(ON)=C1/CC(N)CC=N1,0
C[C@H](ON)C1=NC=C[C@H](N)C1,10 ± 3
C/C=N\C(CC=N)=C(/C)ON,79 ± 3
C=C(/N=C\CC=N)C(C)ON,88 ± 3

isomer,energy
CN(CCO)C(=O)Br,0
CN1CCOC1(O)Br,20 ± 2
CNCCOC(=O)Br,29 ± 2

isomer,energy
CC[SiH2]CC(O)C(=S)/C=N/O,0
CC[Si@H](C[C@H](O)C(C)=S)N=O,37 ± 9
CC[SiH2]CC(O)C(=S)/C=[NH+]\[O-],40 ± 3
CC[SiH2]C/C(O)=C1\CNOS1,58 ± 3
CC[SiH2]CC(O)/C(S)=C\N=O,70 ± 3
CC[SiH2]CC(O)C(=S)CN=O,86 ± 3

isomer,energy
C[C@H]1CC[C@@H](O)C1=C(O)O,0
C/C=C1/[C@@H](O)CCO[C@H]1O,48 ± 2
C=CC(O)/C(=C/C)C(O)O,100 ± 2

isomer,energy
CC1=NCC(CN)=NS1,0
C/C=N/CC1=NSC1N,110 ± 9
C/C=N/C/C(=C\N)N=S,112 ± 9
C=NC(C)SN=C=CN,187 ± 9